Calculated relative energies of isomers, eV (electronic energies, gas phase; best shapes found; from a machine-learned potential, ±0.03 eV)

CN1[C@@H]2CC=C[C@H]1OC2 < CN1C=C=CCC1CO < CN1C=C2CCC1CO2
0.00, 1.93, 2.14